Calculated reaction energies (gas phase, no zero-point energy; products apart; closed-shell steps only; ±0.03 eV)

BrN1C=CNC=C1

| product | reaction energy (eV) |
|---|---|
| BrC1C=NC=CN1 | -1.01 |
| C#C.N=C/C=N/Br | 2.24 |

C=CCN1C=CNC=C1

| product | reaction energy (eV) |
|---|---|
| C=CCC1C=NC=CN1 | -0.53 |
| C=CCN1C=CN[C]C1 | 1.33 |
| C1=CN2CCCC2C=N1 | -1.04 |
| C1=CNC=CN=1.C=CC | 2.56 |
| C#C.C=CC/N=C/C=N | 1.88 |

C=CN1C=CNC=C1

| product | reaction energy (eV) |
|---|---|
| C1=C[C@@H]2N=CC[C@@H]2N1 | -0.92 |
| C=C[N+]1=CCN=C[CH-]1 | 0.74 |
| C#C.C=C/N=C/C=N | 1.97 |

COCN1C=CNC=C1

| product | reaction energy (eV) |
|---|---|
| COC[N+]1=CCN=C[CH-]1 | 0.52 |
| C=O.CC1C=[NH+][CH-]C=N1 | 0.80 |
| C#C.COC/N=C/C=N | 1.94 |
| C1=CN2COCC2CN1 | -0.70 |

CSN1C=CNC=C1

| product | reaction energy (eV) |
|---|---|
| C1=CNCC=N1.C=S | 0.75 |
| CSN1C=CN[C]C1 | 1.43 |
| CSN1[C@@H]2C=NC[C@@H]21 | 0.56 |

C1=CN(Oc2ccccc2)C=CN1

| product | reaction energy (eV) |
|---|---|
| C1=NC[C@@H]2[C@H]1N2Oc1ccccc1 | 0.46 |

NN1C=CNC=C1

| product | reaction energy (eV) |
|---|---|
| NN1C=CN[C]C1 | 1.35 |
| [NH-]N1C=C[NH+]=CC1 | 1.17 |
| NN1[C@@H]2C=NC[C@@H]21 | 0.40 |
| [NH-][N+]1=CCNC=C1 | 0.61 |
| C#C.N=C/C=N/N | 1.63 |

CS(=O)(=O)N1C=CNC=C1

| product | reaction energy (eV) |
|---|---|
| C=S(=O)([O-])N1C=C[NH+]=CC1 | 2.04 |
| C=S(=O)(O)N1C=CNC=C1 | 2.20 |
| CS(=O)(=O)N1[C@@H]2C=NC[C@@H]21 | 0.51 |

C1=CN(C2CO2)C=CN1

| product | reaction energy (eV) |
|---|---|
| O=CCN1C=CNC=C1 | -0.79 |
| C#C.N=C/C=N/C1CO1 | 1.86 |

C1=CN(Cc2ccccc2)C=CN1

| product | reaction energy (eV) |
|---|---|
| C#C.N=C/C=N/Cc1ccccc1 | 1.91 |